Loss of carbon dioxide, calculated barrier and reaction energy (gas phase, no zero-point energy; products apart; closed-shell steps only)

(barrier, reaction energy; kJ/mol)
CC(C)C(=O)O | CCC.O=C=O | 327 ± 1 | -16 ± 1
Cc1ccc(C(C)C(=O)O)cc1 | CCc1ccc(C)cc1.O=C=O | 317 ± 2 | -19 ± 2
CCN(N)C(=O)O | CCNN.O=C=O | 169 ± 2 | 22 ± 2
CP(C)CC(S)C(=O)O | CP(C)CCS.O=C=O | 313 ± 3 | -22 ± 3
O=C(O)C(Cl)CB(O)O | O=C=O.OB(O)CCCl | 333 ± 3 | -26 ± 3
CCC(CCl)C(=O)O | CCCCCl.O=C=O | 313 ± 2 | -23 ± 2
O=C(O)C(CF)CCO | O=C=O.OCCCCF | 317 ± 3 | -21 ± 3
C=CCC(CCCl)C(=O)O | C=CCCCCCl.O=C=O | 316 ± 3 | -16 ± 3
CS(=O)C(CCCl)C(=O)O | C[S+](O)[CH-]CCCl.O=C=O | 153 ± 3 | 97 ± 3